Loss of hydrogen cyanide, calculated barrier and reaction energy (electronic energies, gas phase; products apart; closed-shell steps only; from a machine-learned potential, ±0.6 kcal/mol)

(barrier, reaction energy; kcal/mol)
C=NC(Cl)/N=C(/C)O → C#N.CC(O)/N=C\Cl: 53.2, 14.5
C=NN1CP1OC(=O)OC → C#N.COC(=O)OP1CN1: 63.9, -13.2
N=COC[SiH2]N → C#N.N[SiH2]CO: 67.0, 15.2
CCCC(CC)OC=N → C#N.CCCC(O)CC: 71.8, 14.1
CC(C)(Cl)C=N → C#N.CC(C)Cl: 100.4, 9.4
CC(C)(N)/C(=C/ON)CC=N → C#N.C/C(=C\ON)C(C)(C)N: 101.5, 8.9